Easiest reactions found, calculated (gas phase, electronic energies; reactants and products apart; closed-shell steps only; from a machine-learned potential)

reaction, barrier, reaction energy (kcal/mol)
CCNO/C=C/N>>CC=N.NCC=O  22.2 ± 0.5  -31.1 ± 0.5
CCOCC(F)(F)CO>>CCO/C=C(\F)CO.F  64.2 ± 0.6  21.5 ± 0.6
CCOCC(F)(F)CO>>CCO/C=C(/F)CO.F  67.2 ± 0.6  22.5 ± 0.6
CCOCC(F)(F)CO>>CCOC/C(F)=C\O.F  68.4 ± 0.6  19.1 ± 0.6
CCOCC(F)(F)CO>>CCOC/C(F)=C/O.F  74.4 ± 0.6  18.9 ± 0.6
CCOCC(F)(F)CO>>CCOC(F)(F)CCO  114.9 ± 0.7  -13.6 ± 0.6
C[C@H](CSN)[C@@H]1CP1O>>C/C(=C\CPO)CSN  52.3 ± 0.7  1.8 ± 0.6
C[C@H](CSN)[C@@H]1CP1O>>CC(CCP=O)CSN  61.7 ± 2.1  -1.2 ± 0.6
C[C@H](CSN)[C@@H]1CP1O>>C[C@H](CSN)[C@@H]1C=P1.O  66.9 ± 0.7  44.1 ± 0.6
O/N=c1\oo[nH]on1O.O=c1occ(O)o1>>O/N=c1\oo[nH]on1O.O=C=COC(=O)O  31.6 ± 1.2  8.4 ± 1.1
O/N=c1\oo[nH]on1O.O=c1occ(O)o1>>O/N=c1\oo[nH]on1OC1(O)OC=C(O)O1  36.8 ± 1.1  5.2 ± 1.1
N#C/C=C/[SiH3-][OH+][O-]>>N#C/C=C/[SiH3-]OO  5.1 ± 0.5  -25.9 ± 0.5
C[C@@H]1[C@@H]2C(=C=O)[C@H]12>>C/C=C/C=C=C=O  30.9 ± 0.3  -29.9 ± 0.3
C[C@@H]1[C@@H]2C(=C=O)[C@H]12>>C/C=C\C1=CC1=O  41.5 ± 0.3  -22.9 ± 0.3
C[C@@H]1[C@@H]2C(=C=O)[C@H]12>>C=CC1C=C1C=O  48.2 ± 0.3  -3.9 ± 0.3